Isomers by computed energy, kcal/mol (electronic energies, gas phase; best shapes found)

NC/C(S)=C/F  0
FCC1(S)CN1  10 ± 1
N[C@@H]1[C@@H](F)[C@@H]1S  11 ± 1

CC1=C(C=O)[C]N=CN1  0
CC1N=CN=C=C1C=O  0
C/C=N\C=N/C#CC=O  4 ± 1
C/C=N/C=N\C#CC=O  4 ± 1
CC1C#CN=CN1C=O  20 ± 1

C/N=C(\O)C(C)CC=O  0
C=NC(=O)C(C)CCO  4 ± 1
CC1CCON(C)C1=O  21 ± 1

C=CCCCSC(N)=O  0
C=C(CCCS)C(N)=O  2 ± 1
C=C1CCCSC1(N)O  8 ± 1
C=C(CCCS)C(=N)O  13 ± 1
C/C(CCC=S)=C(\N)O  22 ± 1
C=CCC(=C)C(N)(O)S  30 ± 1

C/C=C1/C=C(O)OC1  0
CC1C(=O)C=C1CO  12 ± 1
C/C=C(/C=C=O)CO  12 ± 1
CCC1(C=C=O)CO1  23 ± 1
C=CC1(CO)C=C1O  55 ± 1

C=N/C=C/N=C  0
C=N/C=C\N=C  3 ± 1
C=NC1C=NC1  10 ± 1
C1=N[C@@H]2CN[C@H]12  18 ± 1
CN1[C@@H]2C=N[C@@H]21  37 ± 1

COC1(CS)OCCS1  0
COCC1(S)OCCS1  9 ± 1
CO/C(=C\S)SCCO  17 ± 1
CO/C(=C/S)OCCS  20 ± 1
C=COC(S)(CS)OC  21 ± 1
CO/C(CS)=[O+]\CC[S-]  73 ± 2

Cc1nn(C)c(=N)cc1P  0
Cc1nn(C)c(N)cc1=P  0
CC1=NN(C)C(N)=C=C1P  35 ± 1

CC(=O)CCC(=N)N  0
CC1CCC(N)=NO1  36 ± 1
CC1CCC(=N)NO1  42 ± 1
C=CCC/C(N)=N\O  49 ± 1
CCC(C)ON=C=N  64 ± 1
C/C=C/CC(N)N=O  71 ± 1

C/N=N/S/N=C(\N)C(C)C  0
C/N=N/SN[C@@]1(N)C[C@@H]1C  21 ± 1
C=NNSN[C@@]1(N)C[C@@H]1C  23 ± 1
C/N=N/S[N-][C@@]1([NH3+])C[C@@H]1C  49 ± 1